Easiest reactions found, calculated (electronic energies, gas phase; reactants and products apart; closed-shell steps only; machine-learned potential)

C=CC(C)C(C)(C)[SiH3]
  C/C=C/C.C=C(C)[SiH3]   ΔE = 75 ± 2 kJ/mol, activation energy 230 ± 2 kJ/mol
  CC1CC[SiH2]C1(C)C   ΔE = -103 ± 2 kJ/mol, activation energy 238 ± 2 kJ/mol
  C/C=C\C.CC(C)=[SiH2]   ΔE = 158 ± 2 kJ/mol, activation energy 268 ± 2 kJ/mol
  C=CC(C)[SiH2]C(C)C   ΔE = -36 ± 2 kJ/mol, activation energy 398 ± 9 kJ/mol
  C[C@H]1CCC[C@@]1(C)[SiH3]   ΔE = -73 ± 2 kJ/mol, activation energy 457 ± 3 kJ/mol

---

CC1(C)CC=CSS1
  C=CC=S.CC(C)=S   ΔE = 169 ± 2 kJ/mol, activation energy 202 ± 2 kJ/mol  (retro-[4+2] cycloaddition)
  C=C(C)C/C=C\[SH]=S   ΔE = 187 ± 2 kJ/mol, activation energy 230 ± 3 kJ/mol
  CC(C)=C/C=C\SS   ΔE = 66 ± 2 kJ/mol, activation energy 238 ± 2 kJ/mol
  C=C(C)C/C=C\SS   ΔE = 87 ± 2 kJ/mol, activation energy 265 ± 3 kJ/mol

---

CCC=C=COF
  CC/C=C(/F)C=O   ΔE = -415 ± 2 kJ/mol, activation energy 75 ± 9 kJ/mol  ([1,3] shift of a group)
  CCC#CC=O.F   ΔE = -313 ± 2 kJ/mol, activation energy 89 ± 9 kJ/mol  (loss of hydrogen fluoride)

---

NC1(O)CN=N1.O=C=C1CSN1
  NC1(O)C[N+](/C([O-])=C2/CSN2)=N1   ΔE = -102 ± 9 kJ/mol, activation energy 1 ± 4 kJ/mol  (addition)
  NC1(O)CN=[N+]1/C([O-])=C1\CSN1   ΔE = -83 ± 9 kJ/mol, activation energy 37 ± 4 kJ/mol  (addition)